Calculated reactions (gas phase, no zero-point energy)

Reactions of C=C(Br)N[C@@H](C)B[C@H](C)CC
1. CCC(C)[BH-]1CC(Br)=[NH+]C1C; Ea = 21 ± 3 kJ/mol  (ring closure (ring of 5))
2. C.C=C(Br)NC(C)B/C=C/C; Ea = 336 ± 9 kJ/mol  (loss of methane)